Lowest calculated barriers found (electronic energies, gas phase; products apart, ions in contact; closed-shell steps only; machine-learned potential)

Start: PSC1(CCl)CN1
→ PNCC(=S)CCl: ΔE -0.19 ± 0.02 eV, barrier 1.72 ± 0.02 eV
→ [CH2-]/[NH+]=C(\CCl)SP: ΔE 0.64 ± 0.02 eV, barrier 2.15 ± 0.02 eV  (ring opening)
→ C=C(CCl)[NH2+]P[S-]: ΔE -0.46 ± 0.02 eV, barrier 2.21 ± 0.02 eV
→ ClCC1=NC1.PS: ΔE 1.34 ± 0.02 eV, barrier 2.76 ± 0.02 eV
→ C/N=C(/CCl)SP: ΔE -0.54 ± 0.02 eV, barrier 3.00 ± 0.02 eV
→ NC/C(=C\Cl)SP: ΔE -0.37 ± 0.02 eV, barrier 3.04 ± 0.02 eV

Start: CC(=O)OC1=CC(C)(C)C1=N
→ CC(=O)O/C=C/C(C)(C)C#N: ΔE -0.83 ± 0.03 eV, barrier 2.83 ± 0.03 eV
→ CC(=O)O.CC1(C)C=C1C#N: ΔE 1.07 ± 0.03 eV, barrier 2.98 ± 0.04 eV  (loss of acetic acid)
→ CC1(C)C2=C3O[C@@](C)(N2)O[C@H]31: ΔE 2.86 ± 0.03 eV, barrier 3.31 ± 0.04 eV
→ CC(=O)O/C(C#N)=C/C(C)C: ΔE -0.73 ± 0.03 eV, barrier 3.59 ± 0.03 eV

Start: CN1CC1CO
→ C/N=C(/C)CO: ΔE -0.60 ± 0.02 eV, barrier 2.91 ± 0.09 eV
→ C=NC(C)CO: ΔE -0.64 ± 0.02 eV, barrier 3.04 ± 0.09 eV
→ CNC/C=C/O: ΔE -0.41 ± 0.02 eV, barrier 3.07 ± 0.02 eV
→ C=C1CN1C.O: ΔE 0.95 ± 0.02 eV, barrier 3.61 ± 0.02 eV  (loss of water)
→ C=O.CN1CC1: ΔE 1.03 ± 0.02 eV, barrier 3.75 ± 0.02 eV  (loss of formaldehyde)

Start: C(=CCC1CC1)=CC1CO1
→ O=CCC=C=CCC1CC1: ΔE -0.91 ± 0.02 eV, barrier 2.17 ± 0.09 eV
→ CC(=O)C=C=CCC1CC1: ΔE -1.37 ± 0.02 eV, barrier 2.77 ± 0.09 eV
→ C#CCC1CO1.C=C1CC1: ΔE 1.60 ± 0.02 eV, barrier 2.95 ± 0.02 eV
→ OCC=C=C=CCC1CC1: ΔE -0.15 ± 0.02 eV, barrier 2.96 ± 0.02 eV
→ CO/C=C/C#CCC1CC1: ΔE -0.34 ± 0.02 eV, barrier 3.47 ± 0.02 eV

Start: C#C/C(C)=C(\N)[O-]
→ C=C=C(C)C(=N)[O-]: ΔE -0.03 ± 0.02 eV, barrier 1.61 ± 0.02 eV  ([1,5] hydrogen shift)
→ CC1=C([O-])[NH2+]C=[C-]1: ΔE 1.89 ± 0.02 eV, barrier 2.15 ± 0.02 eV  (ring closure (ring of 5))

Start: C[C@@H]1OC(=O)O[C@@]1(C)F
→ CC(=O)C(C)OC(=O)F: ΔE 0.45 ± 0.03 eV, barrier 2.47 ± 0.03 eV
→ C=C1OC(=O)OC1C.F: ΔE 0.93 ± 0.03 eV, barrier 2.63 ± 0.03 eV  (loss of hydrogen fluoride)
→ Cc1oc(=O)oc1C.F: ΔE 0.70 ± 0.03 eV, barrier 2.69 ± 0.03 eV  (loss of hydrogen fluoride)
→ C=CC(C)(F)OC(=O)O: ΔE 0.68 ± 0.03 eV, barrier 3.27 ± 0.03 eV
→ C=C(F)C(C)OC(=O)O: ΔE 0.77 ± 0.03 eV, barrier 3.31 ± 0.03 eV
→ CC(=O)C(C)(F)OC=O: ΔE 0.70 ± 0.03 eV, barrier 3.86 ± 0.03 eV
→ CC1(C)OC(=O)OC1F: ΔE 0.08 ± 0.03 eV, barrier 4.19 ± 0.03 eV

Start: COCC(C#[O+])CCl
→ ClCC1C=[O+]COC1: ΔE -0.17 ± 0.02 eV, barrier 1.40 ± 0.02 eV
→ C[OH+]CC(=C=O)CCl: ΔE 0.24 ± 0.02 eV, barrier 1.59 ± 0.02 eV  ([1,3] hydrogen shift)
→ COC1=[O+]CC1CCl: ΔE -0.42 ± 0.02 eV, barrier 2.00 ± 0.03 eV
→ C=C(C#[O+])COC.Cl: ΔE 0.73 ± 0.02 eV, barrier 2.24 ± 0.02 eV  (loss of hydrogen chloride)
→ C[O+]1CC1(C=O)CCl: ΔE 1.28 ± 0.02 eV, barrier 2.55 ± 0.02 eV
→ C=CC#[O+].C=O.CCl: ΔE 0.67 ± 0.02 eV, barrier 3.40 ± 0.02 eV

Start: C=C(C)O/C(P)=C/O
→ CC(C)=O.OC=C=P: ΔE 0.54 ± 0.02 eV, barrier 1.65 ± 0.02 eV  (loss of acetone)
→ CC1CP/C(=C\O)O1: ΔE -0.83 ± 0.02 eV, barrier 2.46 ± 0.09 eV
→ C#CC.O=C(P)CO: ΔE 0.98 ± 0.03 eV, barrier 2.73 ± 0.02 eV
→ CC(C)=O.OC#CP: ΔE 0.93 ± 0.02 eV, barrier 2.81 ± 0.02 eV  (loss of acetone)
→ C=C=C.O=C(P)CO: ΔE 1.04 ± 0.03 eV, barrier 2.86 ± 0.02 eV
→ CC1(C)OC1(P)C=O: ΔE -0.16 ± 0.02 eV, barrier 2.97 ± 0.09 eV

Start: CS(=O)(=O)CC=C=CCN
→ C#CCCS(C)(=O)=O.C=N: ΔE 1.11 ± 0.03 eV, barrier 2.40 ± 0.03 eV
→ C=C=CCS(C)(=O)=O.C=N: ΔE 1.04 ± 0.03 eV, barrier 2.77 ± 0.03 eV
→ C=S(=O)(O)CC=C=CCN: ΔE 2.07 ± 0.03 eV, barrier 2.79 ± 0.03 eV  ([1,3] hydrogen shift)
→ CS(=O)(O)=CC=C=CCN: ΔE 1.92 ± 0.03 eV, barrier 2.94 ± 0.03 eV  ([1,3] hydrogen shift)
→ C=S1(=O)CC/C(=C\CN)O1: ΔE 1.11 ± 0.03 eV, barrier 3.05 ± 0.03 eV
→ C#CC(CN)OS(=C)(C)=O: ΔE 2.54 ± 0.03 eV, barrier 3.46 ± 0.03 eV  ([3,3] sigmatropic shift)
→ CS(=O)(=O)CCC1=CCN1: ΔE -0.03 ± 0.03 eV, barrier 4.24 ± 0.03 eV
→ C=S1(=O)CC=CC(CN)O1: ΔE 1.09 ± 0.03 eV, barrier 4.31 ± 0.03 eV
→ NC/C=C1/CCS(=O)(=O)C1: ΔE -1.09 ± 0.03 eV, barrier 4.49 ± 0.03 eV

Start: N#CC1=C2O[C@@H]1[C@@H](F)S2
→ N#CC1=CC(F)SC1=O: ΔE -4.53 ± 0.03 eV, barrier 0.62 ± 0.03 eV  (ring opening)
→ N#C[C@@]12C(=S)O[C@@H]1[C@@H]2F: ΔE -2.24 ± 0.03 eV, barrier 0.81 ± 0.09 eV  ([1,3] shift of a group)

Start: C/N=C/B(O)C(C)(C)S
→ C/N=C/B(O)SC(C)C: ΔE -0.68 ± 0.03 eV, barrier 2.15 ± 0.03 eV
→ C=NC.CC1(C)SB1O: ΔE 0.83 ± 0.03 eV, barrier 2.21 ± 0.03 eV
→ C/N=C/BO.CC(C)=S: ΔE 1.28 ± 0.03 eV, barrier 2.27 ± 0.03 eV
→ C=C(C)B(O)/C=N/C.S: ΔE 0.87 ± 0.03 eV, barrier 3.09 ± 0.03 eV  (loss of hydrogen sulfide)

Start: C=CC(=C)C(C)(Cl)Cl
→ CC(Cl)(Cl)C1=CCC1: ΔE 0.21 ± 0.02 eV, barrier 1.81 ± 0.03 eV  (ring closure (ring of 4))
→ C=CC(=C)C(=C)Cl.Cl: ΔE 0.65 ± 0.02 eV, barrier 2.16 ± 0.02 eV  (loss of hydrogen chloride)
→ C=CC1(C)CC1(Cl)Cl: ΔE 0.45 ± 0.02 eV, barrier 3.24 ± 0.09 eV
→ C=C1CCCC1(Cl)Cl: ΔE -0.70 ± 0.02 eV, barrier 4.52 ± 0.02 eV